Isomers, calculated energies in kcal/mol (gas phase, electronic energies; best shapes found; machine-learned potential)

isomer,energy
C=C(C)C[Si](C)(N)NC,0.0
C=C(C)[Si](C)(CN)NC,30.9 ± 0.6
CN[Si]1(C)CNC1(C)C,35.3 ± 0.6

isomer,energy
N=C/C(CS)=C(/F)S,0.0
C=[NH+]/C(CS)=C(/F)[S-],7.4 ± 0.6
C=N/C(CS)=C(/F)S,8.4 ± 0.6
FC(=S)C1(CS)CN1,8.9 ± 0.6
C=[NH+]/C(CS)=C(\F)[S-],9.4 ± 0.6
F[C@]1(S)SC[C@@]12CN2,16.4 ± 0.6
F[C@]1(S)N2C[C@]21CS,29.5 ± 0.6
F[C@]1([S-])SC[C@]12C[NH2+]2,31.3 ± 0.6

isomer,energy
C=C(F)C(C)(O)CC,0.0
CC/C(C)=C(\F)CO,3.4 ± 0.6
CC[C@H](C)[C@@]1(F)CO1,8.8 ± 0.6

isomer,energy
CCCCCC=O,0.0
C1CCCOCC1,4.5 ± 0.3
C=CCOCCC,21.4 ± 0.3